[1,3] hydrogen shift, calculated (electronic energies, gas phase; closed-shell steps only; machine-learned potential)

reaction energy in kcal/mol
CCC(=N)[C@@H](C)C[C@@H](C)Cl | CC/C(N)=C(\C)CC(C)Cl | 3.5 ± 0.7
CO/C=N/CC(C)=O | C=C(O)C/N=C/OC | 9.7 ± 0.6
CC(=O)CC/N=C/NC(C)=O | CC(=O)N/C=N/C/C=C(/C)O | 9.8 ± 0.8
CC(S)=C=NC(C)Br | CC(=S)/C=N\C(C)Br | -5.0 ± 0.6
C=NCS(C)(=O)=O | C=NCS(=C)(=O)O | 48.0 ± 0.5
C/N=N/C(=O)C1(Br)CO1 | C=NNC(=O)C1(Br)CO1 | -16.1 ± 0.6
CC(=O)CCCCN=[N+]=[N-] | C=C(O)CCCCN=[N+]=[N-] | 12.3 ± 0.7
C=COC(N)(S)CCN | C=COC([NH3+])([S-])CCN | 7.7 ± 0.6
S=C1CCOC2=CC12 | SC1=C2C=C2OCC1 | 11.7 ± 0.6
CC(=O)OC/N=C/B(O)O | C=C(O)OC/N=C/B(O)O | 26.8 ± 0.7
CS(=O)C1C=COC=C1 | C[S+](O)[C-]1C=COC=C1 | 23.1 ± 0.6
N=C(N)O | NC(N)=O | -14.9 ± 0.3
CC(=O)C#CC(N)CN=O | CC(=O)C#CC(=[NH2+])CN[O-] | 9.0 ± 2.1
C[SiH](N)/C(=C/O)CS | C[Si@@H](N)[C@@H](C=O)CS | -3.5 ± 0.6
COC(=O)C/N=C/C(F)F | CO/C(O)=C\N=C\C(F)F | 19.6 ± 0.7
CP(C)(=O)CCCCCl | C=P(C)(O)CCCCCl | 36.7 ± 0.6
O=P(O)(O)OCCCCC(F)(F)F | O=P([O-])([OH2+])OCCCCC(F)(F)F | 33.8 ± 0.9
CP(C)(=O)CCCCN | C=P(C)(O)CCCCN | 37.2 ± 0.6
CO/C=N/C[SiH3] | CO/C=[NH+]/C[SiH2-] | 50.6 ± 0.4
Nc1ccc(C/N=C/S)cc1 | Nc1ccc(CNC=S)cc1 | -12.2 ± 0.8
C[C@@]1(F)C(=O)[C@@H]2C[C@@H]21 | C[C@@]1(F)C(O)=C2C[C@@H]21 | 51.3 ± 0.6
NC(=O)C1C=COC=C1 | NC(O)=C1C=COC=C1 | 15.7 ± 0.6
C/C=N/COC(C)=O | C=CNCOC(C)=O | 1.3 ± 0.6
NC(=O)C/N=C/CO | N/C(O)=C\N=C\CO | 18.1 ± 0.6
C=NCNC(C)=O | C=NCNC(=C)O | 25.6 ± 0.5